Loss of carbon dioxide, calculated (gas phase, electronic energies; products apart; closed-shell steps only; machine-learned potential)

(barrier, reaction energy; kcal/mol)
NCCC(=O)O → CCN.O=C=O: 77.5 ± 0.4, -3.3 ± 0.4
NC(CCC(=O)O)c1ccc(Cl)cc1 → CCC(N)c1ccc(Cl)cc1.O=C=O: 79.0 ± 1.0, -3.9 ± 1.0
NC(=O)C(N)CC(=O)O → CC(N)C(N)=O.O=C=O: 82.7 ± 0.6, -3.4 ± 0.6
NC(CC(=O)O)C(F)(F)F → CC(N)C(F)(F)F.O=C=O: 76.3 ± 0.7, -6.3 ± 0.7
O=C(O)C[C@@H]1C[C@@H]1Br → C[C@@H]1C[C@@H]1Br.O=C=O: 76.8 ± 0.6, -4.9 ± 0.6
COc1ccc(CC(N)C(=O)O)cc1 → COc1ccc(CCN)cc1.O=C=O: 76.9 ± 1.0, -2.8 ± 1.0
O=C(O)C[C@@H]1C[C@H]1Br → C[C@@H]1C[C@H]1Br.O=C=O: 78.1 ± 0.6, -5.8 ± 0.6
CO[C@@H]1C[C@@H]1CC(=O)O → CO[C@@H]1C[C@@H]1C.O=C=O: 75.8 ± 0.4, -4.2 ± 0.4
COCCC(N)C(=O)O → COCCCN.O=C=O: 75.8 ± 0.6, -3.5 ± 0.6
NC(CB(O)O)C(=O)O → NCCB(O)O.O=C=O: 78.4 ± 0.6, -5.2 ± 0.6
O=C(O)C[C@@H]1C[C@@H]1O → C[C@@H]1C[C@@H]1O.O=C=O: 77.7 ± 0.3, -1.9 ± 0.3
NCCCC(=O)O → CCCN.O=C=O: 75.7 ± 0.5, -3.5 ± 0.5